Calculated reactions (electronic energies, gas phase; ±0.02 eV)

CC(C(=O)[NH:2]N)=[O:1]>>C/C(=C(\[O-])[N:2]=[NH2+])[OH:1]
broken N2–H3; formed O1–H3
activation energy 1.46 eV   energy change 1.27 eV

CC(=O)C(=[O:1])[NH:2]N>>CC(=O)/C([OH:1])=[N:2]\N
broken N2–H3; formed O1–H3
activation energy 2.19 eV   energy change 0.47 eV

NNC(=O)C([CH3:1])=[O:2]>>NNC(=O)C(=[CH2:1])[OH:2]
broken C1–H3; formed O2–H3
activation energy 3.14 eV   energy change 0.35 eV